Calculated reaction energies (gas phase, no zero-point energy; reactants and products apart; closed-shell steps only; ±0.6 kcal/mol)

B[N:1]1C(F)=C(O)[CH:2]1C → B/[N:1]=C(F)\C(O)=[CH:2]\C (ring opening): broken N1-C2; ΔE = -20.2 kcal/mol

B[N:1]1C(F)=C(O)[CH:2]1C → B[N:1]=C(F)/C(O)=[CH:2]/C (ring opening): broken N1-C2; ΔE = -17.5 kcal/mol

B[N:1]1C(F)=C(O)[CH:2]1C → B/[N:1]=C(F)/C(O)=[CH:2]\C (ring opening): broken N1-C2; ΔE = -17.0 kcal/mol

BN1C(C)[C:2]([OH:3])=[C:1]1F → BN(C(C)[CH:2]=[O:3])[C:1]F (rearrangement): broken C1-C2, O3-H4; formed C2-H4; ΔE = 17.7 kcal/mol

C[CH:2]1C(O)=C(F)N1[BH2:1] → C[C:2]1=C(O)C(F)=[N+]1[BH3-:1] ([1,3] hydrogen shift): broken C2-H3; formed B1-H3; ΔE = 54.3 kcal/mol

BN1C(F)=[C:1]([OH:2])[CH:3]1C → BN(C(F)=[C:1]=[O:2])[CH2:3]C (rearrangement): broken C1-C3, O2-H4; formed C3-H4; ΔE = 1.2 kcal/mol

* * *

C[C:1]1=C[CH2:2]BO1.S=C1S[N:4]=[CH:3]1 → C[C@@:1]1([C@H:3]2C(=S)S[NH:4]2)C=[CH:2]BO1 (addition): broken C2-H5; formed C1-C3, H5-N4; ΔE = -30.6 kcal/mol

C[C:1]1=C[CH2:2]BO1.S=C1S[N:4]=[CH:3]1 → C[C@@:1]1([C@@H:3]2C(=S)S[NH:4]2)C=[CH:2]BO1 (addition): broken C2-H5; formed C1-C3, H5-N4; ΔE = -29.8 kcal/mol

B1C[CH:2]=C([CH3:1])O1.S=C1S[N:4]=[CH:3]1 → S=C1S[NH:4][C@@H:3]1[C@@H:2]1CBOC1=[CH2:1] (addition): broken C1-H5; formed C2-C3, H5-N4; ΔE = -25.1 kcal/mol

C[C:1]1=[CH:2]CBO1.S=[C:3]1C=N[S:4]1 → C[C@:1]12OBC[C@H:2]1[S:4]N=C[C:3]2=S (two become one): broken C3-S4; formed C1-C3, C2-S4; ΔE = -44.4 kcal/mol

C1=[N:4]SC1=[S:3].C[C:1]1=[CH:2]CBO1 → C[C@:1]12OBC[C@H:2]1[S:3]C1=C[N:4]2S1 ([4+2] cycloaddition): formed C1-N4, C2-S3; ΔE = 23.8 kcal/mol

* * *

C=C/C=[C:1]1\[NH:2][C:3](=C)[O:4]1 → C=CC=[C:1]=[O:4].C=[C:3]=[NH:2] (retro-[2+2] cycloaddition): broken C1-N2, C3-O4; ΔE = 13.3 kcal/mol

C=C/C=[C:1]1\[NH:2][C:3](=C)[O:4]1 → C=CC=[C:1]=[NH:2].C=[C:3]=[O:4] (retro-[2+2] cycloaddition): broken C1-O4, N2-C3; ΔE = 12.0 kcal/mol

* * *

CSC[CH:1](C)[N:2](C)/C=N\[OH:3] → CSC[CH:1](C)[O:3]/N=C\[NH:2]C (rearrangement): broken C1-N2, O3-H4; formed C1-O3, N2-H4; ΔE = -4.7 kcal/mol

* * *

[O-]/[CH:2]=C/C(CCc1ccccc1)=[O:1] → O=[C-:2]/C=C(/CCc1ccccc1)[OH:1] ([1,4] hydrogen shift): broken C2-H3; formed O1-H3; ΔE = 50.3 kcal/mol

[O-]/[CH:3]=[CH:1]/C(CCc1ccccc1)=[O:2] → O=[CH:3][O:2]C(CCc1ccccc1)=[CH-:1] ([1,3] shift of a group): broken C1-C3; formed O2-C3; ΔE = 52.9 kcal/mol

[O-]/C=C/C(=[O:1])[CH2:2][CH2:3]c1cccc[cH:4]1 → [O-]/C=C/C([O:1][CH:4]1C=CC=CC1=[CH2:3])=[CH2:2] ([3,3] sigmatropic shift): broken C2-C3; formed O1-C4; ΔE = 65.5 kcal/mol

* * *

C=C1C(O)/C(=[N:2]\CF)[NH:1]1 → C=C1C(O)C([NH:2]CF)=[N:1]1 ([1,3] hydrogen shift): broken N1-H3; formed N2-H3; ΔE = 1.1 kcal/mol

C=[C:1]1N/C(=N/CF)[CH:2]1[OH:3] → C=[CH:1]N/C(=N/CF)[CH:2]=[O:3] (rearrangement): broken C1-C2, O3-H4; formed C1-H4; ΔE = -9.7 kcal/mol

C=[C:1]1[NH:2]/[C:3](=N/CF)[CH:4]1O → C=[C:1]=[CH:4]O.FCN=[C:3]=[NH:2] (retro-[2+2] cycloaddition): broken C1-N2, C3-C4; ΔE = 33.2 kcal/mol